Calculated reaction energies (gas phase, electronic energies; products apart; ±0.4 kcal/mol)

# CO[C@@H]1O[C@@](O)(OC)[C@@H]1C

| product | reaction energy (kcal/mol) | kind |
|---|---|---|
| COC(=O)[C@H](C)[C@@H](O)OC | -26.2 |  |
| CO.CO[C@@H]1OC(=O)[C@@H]1C | +1.5 | loss of methanol |